Calculated reaction path (gas phase, no zero-point energy; ±0.7 kcal/mol)

CC=C=C1ON(C)C1O → C/N=C\O.CC=C=C=O (retro-[2+2] cycloaddition)

Reactant (Å):
C -1.43 1.29 -2.72
C -0.18 0.50 -2.49
C 0.27 0.16 -1.31
C 0.72 -0.22 -0.14
O 1.59 0.43 0.72
N 1.47 -0.68 1.71
C 0.85 -0.12 2.90
C 0.51 -1.38 0.79
O -0.79 -1.62 1.23
H -1.91 1.55 -1.79
H -1.21 2.21 -3.27
H -2.13 0.72 -3.33
H 0.38 0.20 -3.37
H 0.60 -0.94 3.57
H -0.05 0.47 2.68
H 1.59 0.53 3.38
H 0.92 -2.34 0.48
H -1.28 -0.80 1.20

Transition state (Å), 25.4 kcal/mol above it:
C -1.81 1.67 -1.66
C -0.47 1.06 -1.96
C 0.27 0.42 -1.10
C 1.14 -0.29 -0.36
O 2.22 0.17 0.17
N 1.53 -1.31 1.57
C 0.60 -0.59 2.41
C 0.90 -1.64 0.26
O -0.42 -2.08 0.30
H -2.09 1.51 -0.62
H -1.79 2.74 -1.86
H -2.57 1.24 -2.30
H -0.09 1.18 -2.98
H -0.12 -1.31 2.82
H 0.03 0.17 1.86
H 1.15 -0.13 3.23
H 1.49 -2.44 -0.19
H -0.99 -1.30 0.31

Product (Å), at -36.8 kcal/mol:
C -1.45 2.01 -0.80
C -0.25 1.22 -1.21
C 0.94 1.32 -0.61
C 2.14 0.82 -0.70
O 3.27 0.53 -0.61
N 0.90 -1.54 1.31
C -0.38 -1.08 1.83
C 0.90 -2.04 0.16
O -0.15 -2.20 -0.69
H -1.24 2.64 0.06
H -1.80 2.63 -1.63
H -2.28 1.34 -0.55
H -0.39 0.54 -2.04
H -1.14 -1.86 1.82
H -0.74 -0.22 1.26
H -0.25 -0.76 2.86
H 1.82 -2.41 -0.29
H -0.94 -1.87 -0.26

Bond lengths, start to saddle to product (Å; atoms in order): C4–C8 1.50, 1.50, 3.24; O5–N6 1.50, 2.16, 3.69


CNCN(CCO)OC → CN/C=N/CCO.CO (loss of methanol)

Reactant (Å):
C -2.47 1.84 1.27
N -1.82 0.76 0.54
C -0.44 0.61 0.92
N 0.21 -0.40 0.09
C 1.54 -0.70 0.60
C 2.29 -1.68 -0.29
O 2.88 -1.06 -1.42
O 0.40 0.20 -1.20
C -0.48 -0.43 -2.14
H -2.00 2.78 0.99
H -3.52 1.89 0.99
H -2.39 1.74 2.36
H -2.30 -0.12 0.72
H 0.06 1.58 0.79
H -0.31 0.29 1.96
H 1.40 -1.15 1.59
H 2.14 0.21 0.71
H 3.10 -2.12 0.28
H 1.60 -2.48 -0.59
H 2.22 -0.44 -1.75
H -0.26 0.04 -3.10
H -0.28 -1.50 -2.19
H -1.51 -0.25 -1.86

Transition state (Å), 57.6 kcal/mol above it:
C -2.39 1.90 1.24
N -1.99 0.54 0.90
C -0.57 0.37 0.92
N -0.13 -0.86 0.49
C 1.19 -1.21 0.96
C 2.01 -1.97 -0.07
O 2.68 -1.10 -0.95
O 0.38 0.30 -1.31
C 0.07 0.29 -2.68
H -2.05 2.58 0.46
H -3.47 1.95 1.27
H -1.99 2.25 2.20
H -2.44 -0.14 1.49
H -0.13 0.95 -0.03
H -0.04 0.78 1.80
H 0.99 -1.88 1.81
H 1.76 -0.35 1.34
H 2.78 -2.54 0.44
H 1.35 -2.66 -0.60
H 2.02 -0.44 -1.22
H 0.43 1.21 -3.14
H 0.60 -0.54 -3.16
H -1.00 0.19 -2.85

Product (Å), at -37.6 kcal/mol:
C -1.75 2.16 1.11
N -1.41 0.81 0.68
C -0.25 0.26 1.19
N -0.13 -0.99 1.36
C 1.20 -1.47 1.69
C 1.91 -1.94 0.43
O 2.22 -0.87 -0.43
O -0.08 0.02 -1.83
C -0.52 0.28 -3.15
H -0.89 2.81 0.96
H -2.57 2.54 0.50
H -2.05 2.21 2.16
H -2.18 0.15 0.74
H -0.70 0.40 -1.20
H 0.56 0.98 1.36
H 1.11 -2.30 2.39
H 1.82 -0.69 2.16
H 2.86 -2.41 0.71
H 1.30 -2.69 -0.07
H 1.44 -0.64 -0.94
H -0.56 1.35 -3.36
H 0.21 -0.17 -3.83
H -1.49 -0.17 -3.34

Changing bonds at start, saddle and product (Å; atoms numbered as listed): C3–H14 1.10, 1.20, 2.44; N4–O8 1.44, 2.21, 3.36; O8–H14 2.45, 1.53, 0.97